Loss of formaldehyde, calculated (gas phase, no zero-point energy; closed-shell steps only; machine-learned potential)

barrier in eV
COC/[O+]=C/CC(C)(C)C → C=O.C=[O+]CCC(C)(C)C: 1.19 ± 0.02
C=CC(CBr)(OC)SC → C/C=C(/CBr)SC.C=O: 2.02 ± 0.03
OCC=C=N/C(Br)=C/OCO → C=O.O/C=C(\Br)N=C=CCO: 2.26 ± 0.03
COCc1ccc(SC)s1 → C=C1CC=C(SC)S1.C=O: 2.56 ± 0.03
O=Cc1ccc(CO)s1 → C=O.O=Cc1cccs1: 3.60 ± 0.09
CC[Si@@](O)(OC)[C@@H](O)CS → C=O.CC[Si@H](O)[C@@H](O)CS: 3.70 ± 0.03
CC(CO)C/C=N/CN → C=O.CCC/C=N/CN: 4.13 ± 0.03
CCC(=O)C(F)(CC)CO → C=O.CCC(=O)C(F)CC: 4.29 ± 0.03
COc1ccc(-c2cccs2)cc1 → C=O.c1ccc(-c2cccs2)cc1: 4.69 ± 0.04